Computed reactant, transition state and product (electronic energies, gas phase; from a machine-learned potential, ±0.6 kcal/mol)

COC(N)(CN)C(C)=O → C/C(O)=C(/N)CN.C=O (loss of formaldehyde)

Reactant (Å):
C 2.15 0.74 0.32
O 0.74 0.85 0.47
C -0.04 -0.03 -0.38
N 0.33 -0.10 -1.74
C -1.45 0.53 -0.26
N -1.47 1.85 -0.89
C 0.14 -1.42 0.26
C -0.61 -1.72 1.52
O 0.95 -2.20 -0.21
H 2.50 -0.28 0.45
H 2.58 1.37 1.10
H 2.47 1.11 -0.65
H 0.28 0.80 -2.19
H 1.21 -0.57 -1.89
H -1.74 0.55 0.79
H -2.13 -0.13 -0.80
H -2.42 2.19 -0.97
H -0.96 2.50 -0.31
H -0.27 -2.67 1.92
H -0.45 -0.92 2.25
H -1.68 -1.77 1.32

Transition state (Å), 49.6 kcal/mol above it:
C 2.04 0.86 0.65
O 0.77 1.05 0.71
C -0.32 -0.33 -0.65
N 0.31 -0.20 -1.83
C -1.62 0.40 -0.52
N -1.52 1.67 -1.23
C 0.23 -1.17 0.33
C -0.43 -1.52 1.62
O 1.46 -1.52 0.13
H 2.08 -0.49 0.32
H 2.59 0.76 1.59
H 2.60 1.33 -0.17
H 0.04 0.59 -2.40
H 1.22 -0.61 -1.92
H -1.85 0.51 0.54
H -2.41 -0.19 -0.98
H -2.42 2.12 -1.27
H -0.90 2.27 -0.70
H -0.31 -2.58 1.81
H 0.05 -0.97 2.43
H -1.49 -1.29 1.63

Product (Å), at +17.4 kcal/mol:
C 1.34 1.72 0.67
O 0.47 2.35 1.21
C -0.19 -0.52 -0.71
N 0.38 -0.51 -1.99
C -1.54 0.13 -0.66
N -1.44 1.51 -1.15
C 0.44 -1.09 0.33
C -0.04 -1.26 1.72
O 1.72 -1.57 0.08
H 1.97 -2.17 0.79
H 2.08 1.14 1.24
H 1.45 1.70 -0.43
H 0.17 0.35 -2.48
H 1.36 -0.74 -2.01
H -1.96 0.06 0.35
H -2.20 -0.41 -1.33
H -2.36 1.86 -1.38
H -1.06 2.11 -0.43
H -0.09 -2.32 1.99
H 0.64 -0.78 2.43
H -1.03 -0.84 1.87

Bond lengths, start to saddle to product (Å; atoms in order): C1–H10 1.09, 1.39, 3.94; O2–C3 1.45, 2.23, 3.52; O9–H10 2.55, 1.22, 0.96


C[C@@H]1C[C@H](N)CC1=C=S → C=CCC(N)CC#CS

Reactant (Å):
C 0.26 2.29 -0.70
C -0.11 1.12 0.20
C 1.05 0.18 0.54
C 0.38 -1.13 0.93
N 1.32 -2.23 1.03
C -0.75 -1.27 -0.11
C -1.13 0.16 -0.42
C -2.14 0.53 -1.15
S -3.34 0.99 -2.04
H 0.64 1.92 -1.65
H -0.60 2.92 -0.90
H 1.04 2.90 -0.23
H -0.53 1.51 1.14
H 1.70 0.57 1.32
H 1.65 0.01 -0.36
H -0.07 -1.00 1.92
H 0.86 -3.08 1.31
H 1.74 -2.41 0.12
H -1.59 -1.87 0.25
H -0.35 -1.76 -1.00

Transition state (Å), 53.0 kcal/mol above it:
C 0.11 2.40 -0.58
C 0.09 1.31 0.28
C 1.05 0.16 0.24
C 0.45 -1.09 0.88
N 1.47 -2.11 1.06
C -0.77 -1.55 0.05
C -1.51 -0.39 -0.44
C -2.10 0.42 -1.16
S -2.44 1.80 -1.98
H 0.87 2.44 -1.35
H -1.02 2.30 -1.31
H -0.16 3.36 -0.15
H -0.49 1.40 1.19
H 1.94 0.43 0.81
H 1.36 -0.04 -0.79
H 0.10 -0.80 1.88
H 1.10 -2.90 1.56
H 1.79 -2.45 0.16
H -1.40 -2.20 0.66
H -0.41 -2.13 -0.80

Product (Å), at +33.5 kcal/mol:
C 1.11 2.09 -0.86
C 0.76 1.41 0.24
C 1.32 0.08 0.63
C 0.30 -1.02 0.87
N 1.03 -2.21 1.30
C -0.60 -1.28 -0.35
C -1.65 -0.28 -0.56
C -2.51 0.56 -0.68
S -3.75 1.70 -0.81
H 1.83 1.69 -1.55
H -3.06 2.59 -1.54
H 0.68 3.05 -1.08
H 0.02 1.85 0.91
H 1.90 0.19 1.55
H 2.02 -0.25 -0.15
H -0.35 -0.72 1.70
H 0.40 -2.97 1.50
H 1.65 -2.52 0.56
H -1.08 -2.25 -0.23
H 0.02 -1.34 -1.25

Changing bonds at start, saddle and product (Å; atoms numbered as listed): C1–H11 1.09, 1.34, 4.26; C2–C7 1.53, 2.44, 3.04; S9–H11 3.55, 1.65, 1.34